Calculated reactions, lowest barriers found (electronic energies, gas phase; reactants and products apart; closed-shell steps only; ±0.7 kcal/mol)

**CBCC(C)(O)CCO**

| product | reaction energy (kcal/mol) | barrier (kcal/mol) | kind |
|---|---|---|---|
| CB/C=C(\C)CCO.O | 9 | 55 | loss of water |
| CB/C=C(/C)CCO.O | 10 | 58 | loss of water |
| C=CC(C)(O)CBC.O | 12 | 71 | loss of water |
| CBC.CC(=O)CCO | 7 | 79 |  |
| C.C=C(O)CBC.C=O | 37 | 86 |  |
| C.CBCC(=O)CCO | 8 | 86 | loss of methane |
| CBCC(C)=O.CCO | 9 | 89 | loss of ethanol |

**CSC#CC(=C=C(N)Br)SC**

| product | reaction energy (kcal/mol) | barrier (kcal/mol) | kind |
|---|---|---|---|
| CS/C=C1C(SC)=C\1C(=N)Br | -4 | 43 |  |
| C=S.CSC=C=C=C=C(N)Br | 29 | 48 |  |
| CSC(=C=C=S)/C(C)=C(/N)Br | -28 | 68 | [1,5] shift of a group |

**FC(Br)C1=CC1.NNC1OCO1**

| product | reaction energy (kcal/mol) | barrier (kcal/mol) | kind |
|---|---|---|---|
| FC=C1CC1.NN[C@H]1O[C@H](Br)O1 | -20 | 43 |  |